Calculated reaction energies (gas phase, electronic energies; reactants and products apart; closed-shell steps only; from a machine-learned potential, ±0.5 kcal/mol)

{
 "reactant": "C=CCCO.NN",
 "reactions_kcal_mol": [
  {
   "product": "NNCCCCO",
   "reaction_energy": -18.3,
   "type": "addition"
  }
 ]
}

* * *

{
 "reactant": "C=C1NC1CBr.CC(O)C1=CNO1",
 "reactions_kcal_mol": [
  {
   "product": "C[C@@H](O)[C@@H]1ON[C@H]1CC1=N[C@H]1CBr",
   "reaction_energy": -34.8,
   "type": "addition"
  }
 ]
}

* * *

{
 "reactant": "C=[N+](C)[O-].OC[SiH3]",
 "reactions_kcal_mol": [
  {
   "product": "CN(O)COC[SiH3]",
   "reaction_energy": -16.5,
   "type": "addition"
  },
  {
   "product": "CN(O)C[SiH2]CO",
   "reaction_energy": -26.1,
   "type": "addition"
  },
  {
   "product": "CN(O)CC(O)[SiH3]",
   "reaction_energy": -24.1,
   "type": "addition"
  },
  {
   "product": "C=NO.COC[SiH3]",
   "reaction_energy": -2.7
  }
 ]
}